CC(=O)CCCl with 5 partners: lowest computed barriers found (gas phase, electronic energies; relative to the pair in contact; products in contact; machine-learned potential, ±2 kJ/mol)

- chloride → C=CC(C)=O.Cl.[Cl-] (barrier 108 kJ/mol, reaction energy +6 kJ/mol)
- acetaldehyde enolate → C=CC(C)=O.C=CO.[Cl-] (barrier 27 kJ/mol, reaction energy -96 kJ/mol)
- cyanide → CC([O-])(C#N)CCCl (barrier 27 kJ/mol, reaction energy +5 kJ/mol)
- methanethiolate → C=CC(C)=O.CS.[Cl-] (barrier 42 kJ/mol, reaction energy -57 kJ/mol)
- methoxide → C=CC(C)=O.CO.[Cl-] (barrier 6 kJ/mol, reaction energy -168 kJ/mol)